Easiest reactions found, calculated (gas phase, no zero-point energy; relative to separate molecules; from a machine-learned potential)

{
 "reactant": "CS/C=C(\\C)Cl.S/C=C1/CO1",
 "reactions_kj_mol": [
  {
   "product": "CS[C@@H]([C@H](C)Cl)[C@]1(C=S)CO1",
   "barrier": 104,
   "reaction_energy": -138,
   "error": 3,
   "type": "addition"
  },
  {
   "product": "CSC[C@@](C)(Cl)[C@@]1(C=S)CO1",
   "barrier": 105,
   "reaction_energy": -137,
   "error": 3,
   "type": "addition"
  },
  {
   "product": "CS[C@@H]1CC(=O)[C@H](S)[C@@]1(C)Cl",
   "barrier": 130,
   "reaction_energy": -316,
   "error": 9
  }
 ]
}